Calculated relative energies of isomers, kcal/mol (electronic energies, gas phase; best shapes found; machine-learned potential)

C=C(C)CC#[N+][B-](F)(F)F < CC1=C/C(=[NH+]/[B-](F)(F)F)C1 < C=C1C[NH+]=C([B-](F)(F)F)C1 < C=C(C)C/C(F)=N/B(F)F
0.0, 3.2 ± 0.7, 8.3 ± 0.7, 20.2 ± 0.7

N=C(F)N=C=S < N=C=NC(F)=S < N=C=N[C]SF
0.0, 14.4 ± 0.4, 51.6 ± 0.4

O=C=C1C(C2CC2)=NNC1S < O=C=C1C(C2CC2)=N[NH2+]C1[S-] < O=CC1=C(C2CC2)N=[NH+]C1[S-] < O=C=C1[C@H]([S-])[NH+]=N[C@H]1C1CC1 < [O+]#C[C@H]1C(C2CC2)=NN[C@@H]1[S-]
0.0, 19.0 ± 0.8, 19.6 ± 0.8, 33.2 ± 0.8, 39.1 ± 2.2

C=C(C#CC)C=C=O < CC#CC1=CC(=O)C1 < C=C=C=C(C)C=C=O < C#COC(C)=C=C=C
0.0, 0.4 ± 0.3, 9.2 ± 0.3, 53.3 ± 0.3